Loss of hydrogen sulfide, calculated (electronic energies, gas phase; closed-shell steps only; from a machine-learned potential)

barrier in kcal/mol
C[C@H](S)CCC[C@@H](C)S | C=CCCCC(C)S.S | 71 ± 1
C[C@H](S)CCC[C@@H](C)S | C/C=C\CCC(C)S.S | 67 ± 1
C[C@@](S)(Br)[C@@](S)(Cl)C=O | C=C(Br)C(S)(Cl)C=O.S | 70 ± 2
C/C(Cl)=C(/F)C(C)(O)S | C=C(O)/C(F)=C(\C)Cl.S | 52 ± 1
NS[C@@](F)(CP)O[C@H](N)S | N=COC(F)(CP)SN.S | 40 ± 1
CC[C@@]1(S)CCCC[C@H]1C | CCC1=CCCCC1C.S | 64 ± 1